Computed reactions and their energies (gas phase, no zero-point energy; products apart; closed-shell steps only; machine-learned potential)

**CC1(C)OCSC1F**

| product | reaction energy (kcal/mol) | kind |
|---|---|---|
| C=C(C)C(F)SCO | +15.7 ± 0.6 |  |
| CC(C)(C=S)OCF | +14.9 ± 0.6 |  |
| C=[O+]C(C)(C)C(F)[S-] | +71.0 ± 2.1 | ring opening |
| COC(C)(C)C(F)=S | +15.0 ± 0.6 |  |
| C=O.CC(C)C(F)=S | +24.1 ± 0.6 | loss of formaldehyde |
| CC(C)C(F)SC=O | -0.8 ± 0.6 |  |


**C=C(SN=O)C(C)N**

| product | reaction energy (kcal/mol) | kind |
|---|---|---|
| CC(N)C(=S)CN=O | +5.7 ± 0.6 | [1,3] shift of a group |
| C=C(S)C(C)NN=O | -1.3 ± 0.6 |  |
| C=C([S-])C(C)=[NH2+].N=O | +31.2 ± 2.1 |  |
| C#CC(C)N.ON=S | +42.5 ± 0.6 |  |
| C[C@H]1N[C@@]1(C)SN=O | +9.4 ± 0.6 |  |


**C=C(C)O[Si](C)(C)C[SiH2]C**

| product | reaction energy (kcal/mol) | kind |
|---|---|---|
| C[C@H]1C[Si@@H](C)C[Si](C)(C)O1 | -24.5 ± 0.7 |  |
| C[SiH]1C[Si](C)(C)OC1(C)C | -17.8 ± 0.7 |  |
| C#CC.C[SiH2]C[Si](C)(C)O | +29.8 ± 0.7 |  |
| C=C=C.C[SiH2]C[Si](C)(C)O | +31.2 ± 0.7 |  |
| CC1CC[SiH2]C[Si](C)(C)O1 | -13.8 ± 0.7 |  |
| C.C#CO[Si](C)(C)C[SiH2]C | +43.1 ± 0.7 | loss of methane |


**N#CC1(CN)NCC(=S)O1**

| product | reaction energy (kcal/mol) | kind |
|---|---|---|
| N#C/C(CN)=N\CC(=O)S | +1.7 ± 0.7 |  |
| N#C/C(CN)=N\CC(O)=S | +3.8 ± 0.7 |  |
| N#CC1(CN)NC=C(S)O1 | +14.1 ± 0.7 | [1,3] hydrogen shift |
| N#CC(O)(CN)NC=C=S | +23.3 ± 0.7 |  |


**CCN(OC)C(C)=N**

| product | reaction energy (kcal/mol) | kind |
|---|---|---|
| C/C=N\C(C)=N.CO | -16.3 ± 0.6 | loss of methanol |
| C=C(N)N(CC)OC | +9.2 ± 0.6 | [1,3] hydrogen shift |


**C[C@H]1CC[C@H](F)N1**

| product | reaction energy (kcal/mol) | kind |
|---|---|---|
| CC1CCC=N1.F | +12.3 ± 0.5 | loss of hydrogen fluoride |
| CC1CC=CN1.F | +18.7 ± 0.5 | loss of hydrogen fluoride |
| C/C=N/C(F)CC | +11.7 ± 0.5 |  |
| CCC(C)/N=C\F | +12.4 ± 0.5 |  |


**CC(=C=S)/N=C(/C)S**

| product | reaction energy (kcal/mol) | kind |
|---|---|---|
| CC(=S)/N=C(/C)C=S | -7.5 ± 0.6 | [1,5] hydrogen shift |
| CC(=S)N1C(=S)C1C | +4.9 ± 0.6 |  |
| CC1=NC(C)(S)C1=S | -0.1 ± 0.6 | ring closure (ring of 4) |
| CC(=S)N1C(C)=C1S | +41.6 ± 0.6 |  |


**CC[C@](C)(O)[C@](C)(OC)[SiH2][SiH3]**

| product | reaction energy (kcal/mol) | kind |
|---|---|---|
| C=C([SiH2][SiH3])C(C)(O)CC.CO | +11.0 ± 0.8 | loss of methanol |
| C.CC[C@](C)(O)[C@]1(C)O[SiH2][SiH2]1 | -23.8 ± 0.8 | loss of methane |
| C/C=C(/C)C(C)(OC)[SiH2][SiH3].O | +13.7 ± 0.8 | loss of water |
| CC.COC(C)([SiH2][SiH3])C(C)=O | +7.1 ± 0.8 | loss of ethane |
| C.CCC(=O)C(C)(OC)[SiH2][SiH3] | +4.6 ± 0.8 | loss of methane |
| CCC(C)=O.COC(C)[SiH2][SiH3] | +8.9 ± 0.8 |  |